Isomers, calculated energies in eV (electronic energies, gas phase; best shapes found)

CCOC1=C=CC(F)=C1C  0.00
CCOC1=CC(F)=C=C1C  0.04 ± 0.09
CCOC1=C(C)C(F)=C=C1  0.15 ± 0.09

C=CCCSC(=O)CF  0.00
FCC1(S)CC=CCO1  0.18 ± 0.03
C=C1CCOC1(S)CF  0.27 ± 0.03
C=CCCOC(=S)CF  0.54 ± 0.03
F/C=C1/OCCCCS1  0.58 ± 0.03
C=CCCO/C(S)=C\F  1.29 ± 0.03